Calculated reactions (gas phase, electronic energies; relative to separate molecules; closed-shell steps only; machine-learned potential)

reactant: CC(=O)C(O)O.SCCS
product: CC(O)(SCCS)C(O)O
barrier: 36.5 ± 0.7 kcal/mol

reactant: CC(=O)C(O)O.SCCS
product: C.O=C(SCCS)C(O)O
barrier: 67.6 ± 0.7 kcal/mol

reactant: CC(=O)C(O)O.SCCS
product: C[C@@](O)(C(O)O)[C@H](S)CS
barrier: 78.3 ± 0.7 kcal/mol


reactant: N[C@@H]1C[C@@H]([SiH3])N1
product: N=CCC(N)[SiH3]
barrier: 57.0 ± 0.4 kcal/mol

reactant: N[C@@H]1C[C@@H]([SiH3])N1
product: C=C[SiH3].N=CN
barrier: 58.0 ± 2.0 kcal/mol

reactant: N[C@@H]1C[C@@H]([SiH3])N1
product: C=CN.N=C[SiH3]
barrier: 62.5 ± 0.4 kcal/mol